[1,5] shift of a group, calculated (gas phase, electronic energies; closed-shell steps only)

barrier, reaction energy in kcal/mol
CC1O/C1=C/NSCO>>CC1C([O-])=CN[S+]1CO  21.6 ± 0.6  1.3 ± 0.6
C=C/C(=N\N(C)F)[SiH2]F>>C/N=N/C(=C\CF)[SiH2]F  25.8 ± 0.7  -40.4 ± 0.6
COC(=O)/N=C\C=C\NC(C)=O>>COC(/C=C\N=C=O)NC(C)=O  38.9 ± 0.8  8.1 ± 0.8
O=C(O)/N=C\C=C\c1ccccc1>>O=C=N/C=C\C(O)c1ccccc1  49.7 ± 0.9  10.0 ± 0.9
C=C/C=N\C(F)F>>F/C=N\C=C/CF  50.5 ± 0.5  3.3 ± 0.5
CN1C(=C=C=O)C1[SiH3]>>C/N=C1\C#COC1[SiH3]  64.0 ± 0.6  54.2 ± 0.6
O=NC1=CSCC1>>S=CC1=NOCC1  65.3 ± 2.1  -6.9 ± 0.5
CC(=O)O/N=C\C=C\c1ccc(N)cc1>>CC(=O)C(/C=C\N=O)c1ccc(N)cc1  66.8 ± 1.1  25.4 ± 2.3
COC/C=C\C=N>>C=C/C=C\NOC  79.7 ± 0.5  33.0 ± 0.5
OC/C=C\C=N\B(O)O>>C=C/C=C\N(O)B(O)O  81.2 ± 2.1  28.3 ± 0.6
N=C/C=C/Oc1ccccc1>>O=C/C=C\Nc1ccccc1  94.2 ± 0.8  -20.9 ± 0.8